Easiest reactions found, calculated (electronic energies, gas phase; products apart; closed-shell steps only; machine-learned potential)

product, reaction energy, barrier (kcal/mol)

CCC(C)OCSN
CCC(C)OC[NH2+][S-]	15 ± 1	54 ± 1  ([1,2] shift of a group)
CCC(C)OC=S.N	-5 ± 1	61 ± 1  (loss of ammonia)
C/C=C/C.NSCO	16 ± 1	72 ± 1
CCC(C)=O.CSN	0 ± 1	77 ± 1
CCCC.NSC=O	-1 ± 1	93 ± 2
C=NC1(C)CCOC(C)=N1
C#N.CC1=NC(C)OCC1	13 ± 1	50 ± 1  (loss of hydrogen cyanide)
C=C.C=N/C(C)=N\C(C)=O	26 ± 1	55 ± 1  (retro-[4+2] cycloaddition)
C=CO/C(C)=N\C(C)=N/C	19 ± 1	56 ± 1
C=NC1(C)CCOC(=C)N1	15 ± 1	67 ± 1  ([1,3] hydrogen shift)
C=C1CCOC(C)=N1.C=N	23 ± 1	69 ± 1
C=C=NC(C)(CCO)N=C	36 ± 1	80 ± 1
C=CC(C)(N=C)NC(C)=O	5 ± 1	81 ± 1
C=NC(C)(CC=O)/N=C/C	18 ± 1	83 ± 1
CC1=NC(C)(CCO)N=C1	-8 ± 1	86 ± 1
C/C=C(\CF)NC
CC/C(CF)=N/C	-1 ± 1	64 ± 1  ([1,3] hydrogen shift)
C=CC(=C)NC.F	9 ± 1	67 ± 1  (loss of hydrogen fluoride)
CC=C=CC(O)Br
Br.CC=C=CC=O	9 ± 1	29 ± 1  (loss of hydrogen bromide)
C/C=C(Br)/C=C/O	-15 ± 1	32 ± 1  ([1,3] shift of a group)
Br.CC#C/C=C/O	16 ± 1	34 ± 1  (loss of hydrogen bromide)
C#CCC.O=CBr	14 ± 1	42 ± 1
C/C=C(O)/C=C/Br	-15 ± 1	69 ± 1  ([1,3] shift of a group)
O[C@@H]1COC[C@@]12CN2
[CH2-]/[NH+]=C1\COCC1O	23 ± 1	52 ± 1  (ring opening)
C/N=C1\COCC1O	-11 ± 1	67 ± 1
NCC1=COCC1O	-16 ± 1	68 ± 1
O=CCOCC1CN1	12 ± 1	89 ± 1
COCC1(C=O)CN1	7 ± 1	89 ± 1
C=C1NCOCC1O	-13 ± 1	94 ± 1
C[C@@]12C[C@@](O)(O1)S[C@H](Br)O2
CC(=O)CC(O)=S.O=CBr	-9 ± 1	27 ± 1